Lowest calculated barriers found (gas phase, no zero-point energy; products apart; ±0.6 kcal/mol)

# C/C([SiH3])=C/C(O)ON
- CC1=CC(ON)O[SiH2]1.[H][H]: energy change -13 kcal/mol   barrier 40 kcal/mol
- C/C([SiH3])=C/C=O.NO: energy change 11 kcal/mol   barrier 48 kcal/mol
- C=C(C)[SiH3].NOC=O: energy change 4 kcal/mol   barrier 80 kcal/mol

---

# CC(=S)/C(F)=C1\CO1
- CC1=C(F)C(=O)CS1: energy change -54 kcal/mol   barrier 7 kcal/mol
- CC1=C(F)C2(CO2)S1: energy change -3 kcal/mol   barrier 21 kcal/mol
- CC(=O)/C(F)=C1\CS1: energy change -27 kcal/mol   barrier 32 kcal/mol
- C=C(S)/C(F)=C1\CO1: energy change 6 kcal/mol   barrier 60 kcal/mol

---

# CC1(C)C2C(=O)N21
- CC(C)=CN=C=O: energy change -45 kcal/mol   barrier 24 kcal/mol
- CC1(C)C=N1.[C-]#[O+]: energy change 0 kcal/mol   barrier 33 kcal/mol
- CC(C)=NC=C=O: energy change -19 kcal/mol   barrier 39 kcal/mol

---

# C=NC(=C)/C=N/CC
- CC/N=C/C1=NCC1: energy change 1 kcal/mol   barrier 36 kcal/mol
- C=C1C(/N=C/C)N1C: energy change 22 kcal/mol   barrier 65 kcal/mol
- C=N/C(C)=C/N1CC1: energy change 16 kcal/mol   barrier 78 kcal/mol
- C=N/C(C)=C\N=C\C: energy change -5 kcal/mol   barrier 85 kcal/mol